Isomers by computed energy, kcal/mol (gas phase, electronic energies; best shapes found; from a machine-learned potential, ±0.6 kcal/mol)

isomer,energy
C[C@H]1OC(=O)N[C@H]1O,0.0
CC(C=O)OC(N)=O,6.7
C=CC(O)NC(=O)O,9.6
CC(C=N)OC(=O)O,12.5
C[C@H]1OC(O)=N[C@H]1O,15.8
C[C@@H](O)[C@H](O)N=C=O,16.4

isomer,energy
CC#CP=O,0.0
CC1=PC1=O,6.7
CC1=C2OP12,54.4

isomer,energy
N#CCc1cc[nH]n1,0.0
N#CCc1ccn[nH]1,1.8
N#CCC1=CCN=N1,26.6
N=C1CC12C=CN=N2,63.8
N#CCC1=N[NH2+][C-]=C1,71.3

isomer,energy
C=CC(N)(ON)C(C)=O,0.0
C=CC(=N)C(C)(O)ON,1.5
C=C[C@]1(N)NO[C@@]1(C)O,7.9
C=C=C(N)C(C)(O)ON,19.1

isomer,energy
C=C(O)/C(C)=C/C=C/C,0.0
C=C(O)/C(C)=C\C=C\C,2.7
C=C(O)C(C)=C=CCC,14.8
CC/C=C\C1(C)CC1=O,21.1

isomer,energy
O=Cc1cc(F)n[nH]1,0.0
O=Cc1cc(F)[nH]n1,3.5
O=CC1C=C(F)N=N1,34.0

isomer,energy
CCC(Cl)(CC)NC,0.0
CC[C@H](NC)[C@@H](C)Cl,6.2
CC[C@H](NC)[C@H](C)Cl,6.4
CCC(C)(CCl)NC,7.8

isomer,energy
CC(C)c1cc[nH]n1,0.0
CC(C)c1ccn[nH]1,0.4
CC(C)C(=N)C=C=N,24.8
CC(C)C1C=CN=N1,28.1
C[C@H]1C[C@@]12C=CNN2,49.2

isomer,energy
CC(=O)Oc1cc(F)n[nH]1,0.0
CC(=O)Oc1cc(F)[nH]n1,3.0
CC(=O)N/N=C(/F)C=C=O,24.1
CC(=O)[NH+]1N=C(F)C=C1[O-],26.1
C=C(O)Oc1cc(F)n[nH]1,28.1
CC(=O)OC1C=C(F)N=N1,29.6

isomer,energy
C#CC(CCC)N(C)C,0.0
C=C1[C@H](CC)[C@H]1N(C)C,2.9
CCCC1[C-]=C[N+]1(C)C,49.7